Calculated relative energies of isomers, kcal/mol (gas phase, electronic energies; best shapes found; from a machine-learned potential, ±0.3 kcal/mol)

C[C@@H]1C(=O)C[C@H]1C=O < C=C1O[C@@H](C=O)[C@@H]1C < C#C[C@@H](C)[C@@H](O)C=O < C=CC(=C)O/C=C/O < C=C1O/C(=C/O)C1C
0.0, 18.6, 24.1, 28.2, 29.0

COC(C)S[SiH2]O < CC(S)OCO[SiH3] < CC(OCO)S[SiH3]
0.0, 31.9, 37.1